Loss of methanethiol, calculated barrier and reaction energy (gas phase, electronic energies; products apart; closed-shell steps only; ±0.6 kcal/mol)

barrier, reaction energy in kcal/mol
COCC(O)(O)CS → COCC(=O)O.CS: 86.6, 4.4
C=CCNC(C)(N)SC → C=CCNC(C)=N.CS: 27.3, 6.5
CSC1(C)NN1 → CC1=NN1.CS: 64.7, 30.6
CSC(O)(O)/C(C)=C/N → C/C(=C\N)C(=O)O.CS: 38.1, -8.1
CS[C@]1(C)CSCN[C@H]1[SiH3] → CC1=C([SiH3])NCSC1.CS: 65.9, 18.1
COC(O)(S)CCCCBr → CS.O=C(O)CCCCBr: 72.0, -14.9